Computed reactions, easiest found (gas phase, no zero-point energy; reactants and products apart; machine-learned potential)

reaction, barrier, reaction energy (kcal/mol)
C1C2=C1SONO2.O=C=C(N=O)N1C=NO1 >> O=C1C(N2C=NO2)=NO[C@@]23C[C@@]12SONO3  3.4 ± 1.1  -80.2 ± 1.1
CC(CO)C[SiH3] >> CC1CO[SiH2]C1.[H][H]  41.5 ± 0.4  -11.2 ± 0.4
CC(CO)C[SiH3] >> C=C(C)C[SiH3].O  73.5 ± 0.4  8.7 ± 0.4
CC(CO)C[SiH3] >> CC(C)C[SiH2]O  73.6 ± 0.5  -42.1 ± 0.4
CC(CO)C[SiH3] >> C=C(C)C.O[SiH3]  76.1 ± 0.4  -12.2 ± 0.4
CC(CO)C[SiH3] >> CC(C=O)C[SiH3].[H][H]  90.8 ± 0.4  24.2 ± 0.4
CC(CO)C[SiH3] >> C=O.CCC[SiH3]  93.2 ± 0.4  19.6 ± 0.4
CC(CO)C[SiH3] >> CCC(O)C[SiH3]  104.7 ± 0.5  -2.4 ± 0.4